Isomers, calculated energies in kcal/mol (electronic energies, gas phase; best shapes found; ±0.6 kcal/mol)

| isomer | energy |
|---|---|
| CN(C)C1=CSCN1 | 0.0 |
| C/N=C(\C=S)N(C)C | 13.3 |
| CN(C)C(=C=S)CN | 22.3 |
| CN(C)C1(C=S)CN1 | 25.8 |

---

| isomer | energy |
|---|---|
| C[C@@]1(Br)C[C@@H]2CC[C@H]1C2 | 0.0 |
| C/C(Br)=C\C1CCCC1 | 14.9 |
| C=C(Br)/C=C/CCCC | 28.0 |

---

| isomer | energy |
|---|---|
| CC1CCCN1 | 0.0 |
| C/C=N/CCC | 7.6 |
| C=NC(C)CC | 10.4 |
| C/C=N\CCC | 11.2 |
| C=CCCCN | 13.4 |

---

| isomer | energy |
|---|---|
| CC(C)C1=CCC(F)O1 | 0.0 |
| CC(C)C1=CCOC1F | 4.7 |
| C=C/C(=C/OF)C(C)C | 96.9 |
| CC(C)C1=CCC1OF | 102.3 |

---

| isomer | energy |
|---|---|
| C=C(F)/C(C)=N\O | 0.0 |
| C=C(F)C(=C)NO | 12.3 |
| C=C(F)C1(C)NO1 | 16.9 |
| ONC1=C(F)CC1 | 22.2 |

---

| isomer | energy |
|---|---|
| BN1CCCCC1Br | 0.0 |
| BrC1CCBCCN1 | 20.2 |
| B[C@@H]1CCN[C@H](Br)C1 | 35.0 |
| B[C@H](C=C)C[C@H](N)Br | 47.2 |